Easiest reactions found, calculated (electronic energies, gas phase; relative to separate molecules; products apart, ions in contact; closed-shell steps only; machine-learned potential)

reaction, reaction energy, barrier (eV)
O=[N+]([O-])C/C([O-])=C/Cl>>Cl/C=C1/CO1.O=N[O-]  +1.42 ± 0.03  1.56 ± 0.03
O=[N+]([O-])C/C([O-])=C/Cl>>O=CC(=O)CN=O.[Cl-]  -1.30 ± 0.02  1.73 ± 0.03
O=[N+]([O-])C/C([O-])=C/Cl>>O=[N+]([O-])C/C=C(\[O-])Cl  -0.77 ± 0.02  1.94 ± 0.03
O=[N+]([O-])C/C([O-])=C/Cl>>[O-]C(=C\Cl)/C=[N+](/[O-])O  +0.46 ± 0.02  2.97 ± 0.02
CC1=NCC(F)NC1>>CC1=NCC=NC1.F  +0.55 ± 0.02  1.75 ± 0.02
CC1=NCC(F)NC1>>C=NC(=C)C.N=CF  +1.60 ± 0.02  2.95 ± 0.02
CC1=NCC(F)NC1>>C=NC(C)C/N=C\F  +0.89 ± 0.02  3.89 ± 0.03
CC1=NCC(F)NC1>>C[C@]12CN1[C@@H](F)CN2  +0.95 ± 0.02  4.07 ± 0.02
CC1=NCC(F)NC1>>C/N=C(/C)C/N=C\F  +0.88 ± 0.02  4.82 ± 0.03
CC1=NCC(F)NC1>>CC1=NC(C)(F)NC1  -0.36 ± 0.02  4.88 ± 0.03
CC1=NCC(F)NC1>>C/N=C(/C)C/N=C/F  +0.94 ± 0.02  5.01 ± 0.02
C[BH2-]O/C(CCCO)=[S+]\C>>CBOC(CCCO)SC  -1.37 ± 0.03  0.80 ± 0.03
C[BH2-]O/C(CCCO)=[S+]\C>>BO/C(=C\CCO)SC.C  +0.02 ± 0.03  2.03 ± 0.03
C[BH2-]O/C(CCCO)=[S+]\C>>C=C(OBC)SC.CCO  -0.36 ± 0.03  2.92 ± 0.03
C=COC(C)(CCC)ON>>CC/C=C(\C)ON.CC=O  +0.52 ± 0.03  1.95 ± 0.03
C=COC(C)(CCC)ON>>C=COC(=C)CCC.NO  +1.00 ± 0.03  2.81 ± 0.03
C=COC(C)(CCC)ON>>CCCC(C)=O.NCC=O  -1.59 ± 0.03  2.97 ± 0.09
C=NCC(=O)S.CCN1NN1OC#N>>C=N/C=C(\S)OC(=N)ON1NN1CC  -0.41 ± 0.04  1.39 ± 0.04
C=NCC(=O)S.CCN1NN1OC#N>>CCN1NN1O/C=N/C/N=C/C(=O)S  -1.01 ± 0.04  1.44 ± 0.04
C[C@]1(CO)CNC[C@]1(F)Cl>>CC1(CO)CNC=C1F.Cl  +0.87 ± 0.03  2.37 ± 0.03
C[C@]1(CO)CNC[C@]1(F)Cl>>C=O.C[C@@H]1CNC[C@]1(F)Cl  +0.88 ± 0.03  4.09 ± 0.03
C[C@]1(CO)CNC[C@]1(F)Cl>>CC1(CO)CNC=C1Cl.F  +0.51 ± 0.03  4.12 ± 0.03
C[C@]1(CO)CNC[C@]1(F)Cl>>C=NC[C@](F)(Cl)[C@@H](C)CO  +0.49 ± 0.03  4.70 ± 0.03
CSC(=O)C(C)(C)F>>C=C(C)C(=O)SC.F  +0.67 ± 0.02  2.72 ± 0.02
CSC(=O)C(C)(C)F>>COC(=S)C(C)(C)F  +0.70 ± 0.02  2.83 ± 0.02
CSC(=O)C(C)(C)F>>C=S.CC(C)(F)C=O  +1.76 ± 0.02  5.29 ± 0.02
C#CCN/C(C)=C\C>>C=C1CN1/C(C)=C\C  +0.22 ± 0.02  3.51 ± 0.09
CC(=O)[NH+]1CC1C>>C=[NH+]C(C)C(C)=O  -0.30 ± 0.02  2.77 ± 0.02
C#CCPOC.C=CNC=O>>COPC=C=CCCNC=O  -1.05 ± 0.03  1.37 ± 0.03
C#CCPOC.C=CNC=O>>C#CCP(CCNC=O)OC  -1.31 ± 0.03  3.12 ± 0.04
CC(=N)CCO.CC1(Cl)CO1>>CC(=N)CC=O.CC(C)(O)Cl  -1.07 ± 0.03  2.53 ± 0.03
CC(=O)N1SC1=N>>CC(=O)/N=C1\NS1  +0.13 ± 0.02  1.49 ± 0.09
CC(=O)N1SC1=N>>C=C=O.NC1=NS1  +1.26 ± 0.02  2.02 ± 0.02